[R]N(CC(C)=O)C(=O)O (loss of carbon dioxide): computed barriers against R (gas phase, electronic energies; products apart; lowest routes found; ±0.7 kcal/mol)

R = fluoromethyl: CC(=O)CN(CF)C(=O)O → CC(=O)CNCF.O=C=O

| R | barrier relative to R = H (kcal/mol) | reaction energy (kcal/mol) |
|---|---|---|
| difluoromethyl | 2 | -1 |
| aminomethyl | -1 | 6 |
| methylsulfonyl | 5 | -2 |
| H | 0 | 5 |
| fluoromethyl | 5 | 1 |
(R = H: 44 kcal/mol)